[1,3] shift of a group, calculated barrier and reaction energy (gas phase, no zero-point energy; from a machine-learned potential)

barrier, reaction energy in kcal/mol
- CC/C=C1\C(=S)C1(C)N=S → CC/C=C1\C(=S)SN=C1C: 5.9 ± 2.1, -76.5 ± 2.1
- C/C(=C\SC=O)CN → CC(C=O)(C=S)CN: 44.7 ± 0.6, 6.0 ± 0.6
- CN(S)OC=S → CN(S)SC=O: 22.0 ± 2.1, -33.9 ± 0.4
- O=CC(Cl)=C=NOCNCO → N#CC(Cl)(C=O)OCNCO: 25.9 ± 2.2, -47.8 ± 0.8
- BC(S)=C=C=C(N)N(C)N → B/C(C#CS)=C(\N)N(C)N: 21.9 ± 0.7, -11.1 ± 0.7
- O/N=C/C1CC1 → ON1C=CCC1: 52.4 ± 2.0, -7.7 ± 0.4